Calculated reaction path (gas phase, no zero-point energy; machine-learned potential, ±0.7 kcal/mol)

C=[N+]([O-])[O-].[N-]=[N+]=NCC1CCC1 → [O-]N([O-])CN=[N+]=NCC1CCC1 (addition)

23
reactant, positions in Å
C -1.590 -0.188 1.354
N -1.723 1.118 2.049
N -1.604 2.108 1.327
N -1.523 3.100 0.778
C -0.306 -0.335 0.583
C 1.032 -0.329 1.352
C 1.520 -1.436 0.391
C 0.043 -1.746 0.058
H -2.447 -0.334 0.692
H -1.643 -0.924 2.154
H -0.277 0.373 -0.246
H 1.593 0.604 1.389
H 0.898 -0.708 2.370
H 2.133 -2.234 0.810
H 1.995 -1.017 -0.494
H -0.200 -1.942 -0.982
H -0.370 -2.516 0.717
C 0.540 1.715 -2.358
N 0.284 0.429 -2.569
O -0.929 0.015 -2.625
O 1.243 -0.416 -2.684
H -0.302 2.377 -2.276
H 1.570 2.016 -2.306

23
transition state, 19 kcal/mol above the reactant
C -1.716 -0.074 0.626
N -1.054 1.224 0.738
N -1.150 1.886 -0.353
N -0.657 2.751 -0.972
C -0.798 -1.038 -0.098
C 0.563 -1.344 0.558
C 0.434 -2.790 0.026
C -1.088 -2.556 -0.111
H -2.688 -0.005 0.121
H -1.890 -0.434 1.644
H -0.629 -0.674 -1.114
H 1.408 -0.734 0.249
H 0.468 -1.316 1.646
H 0.769 -3.607 0.664
H 0.906 -2.886 -0.952
H -1.600 -2.977 -0.976
H -1.615 -2.857 0.797
C 1.247 3.133 0.004
N 2.015 2.614 -0.997
O 2.167 1.363 -1.069
O 2.504 3.377 -1.869
H 1.064 2.472 0.835
H 1.278 4.204 0.088

23
product, -9 kcal/mol relative to the reactant
C -1.390 -0.127 0.473
N -0.789 1.174 0.256
N -1.465 1.856 -0.604
N -0.981 3.031 -0.958
C -0.553 -1.190 -0.209
C 0.917 -1.340 0.239
C 0.772 -2.867 0.045
C -0.760 -2.684 0.138
H -2.423 -0.152 0.103
H -1.402 -0.338 1.550
H -0.594 -1.041 -1.290
H 1.674 -0.805 -0.329
H 1.016 -1.080 1.293
H 1.253 -3.528 0.766
H 1.069 -3.168 -0.961
H -1.394 -3.286 -0.513
H -1.105 -2.791 1.170
C 0.179 3.385 -0.236
N 1.442 2.524 -0.521
O 1.559 1.980 -1.603
O 2.304 2.507 0.352
H 0.100 3.289 0.849
H 0.504 4.382 -0.533

Bond lengths, start to saddle to product (Å; atoms in order): N4–C18 4.00, 2.17, 1.41


CO[C@H](C=N)C[C@H](N)F → COC(C=N)CC=N.F (loss of hydrogen fluoride)

20
reactant, positions in Å
C 1.279 -1.818 0.650
O 0.176 -0.931 0.687
C 0.473 0.312 0.065
C 1.360 1.127 0.964
N 2.423 1.669 0.524
C -0.827 1.059 -0.185
C -1.794 0.337 -1.108
N -2.437 -0.753 -0.490
F -1.057 -0.051 -2.257
H 0.972 -2.729 1.154
H 1.556 -2.046 -0.382
H 2.149 -1.400 1.162
H 0.992 0.145 -0.882
H 1.015 1.213 1.998
H 2.887 2.198 1.260
H -0.567 2.015 -0.640
H -1.334 1.257 0.760
H -2.544 1.026 -1.490
H -1.769 -1.389 -0.078
H -3.050 -1.236 -1.128

20
transition state, 41 kcal/mol above the reactant
C 0.998 -1.830 0.277
O 0.201 -0.789 0.856
C 0.436 0.457 0.238
C 1.391 1.265 1.073
N 2.350 1.894 0.530
C -0.932 1.169 0.142
C -1.695 0.394 -0.856
N -2.301 -0.699 -0.546
F -0.686 -1.129 -2.271
H 0.763 -2.736 0.828
H 0.737 -1.935 -0.779
H 2.059 -1.605 0.397
H 0.842 0.324 -0.766
H 1.196 1.246 2.150
H 2.901 2.385 1.230
H -0.798 2.200 -0.177
H -1.403 1.138 1.125
H -1.706 0.668 -1.898
H -2.166 -1.073 0.382
H -2.289 -1.342 -1.350

20
product, 6 kcal/mol relative to the reactant
C 1.640 -1.608 0.528
O 0.476 -0.826 0.738
C 0.591 0.471 0.192
C 1.451 1.334 1.074
N 2.428 1.985 0.590
C -0.826 1.033 0.109
C -1.636 0.259 -0.885
N -2.384 -0.736 -0.629
F -3.578 -1.878 -2.669
H 1.463 -2.569 1.001
H 1.818 -1.755 -0.539
H 2.522 -1.141 0.973
H 1.049 0.437 -0.802
H 1.170 1.343 2.131
H 2.898 2.524 1.315
H -0.776 2.081 -0.187
H -1.283 0.969 1.098
H -1.550 0.551 -1.930
H -2.391 -0.959 0.364
H -3.178 -1.515 -1.887

Changing bonds at start, saddle and product (Å; atoms numbered as listed): C7–F9 1.42, 2.31, 3.39; N8–H20 1.01, 1.03, 1.68; F9–H20 2.58, 1.86, 0.95


C[C@H]1C[C@@](O)(F)N(C)NO1 → CC1CC(=O)N(C)NO1.F (loss of hydrogen fluoride)

21
reactant, positions in Å
C -0.557 -1.280 -2.135
C 0.524 -0.550 -1.373
C 0.130 0.870 -0.933
C -0.369 0.883 0.494
O -0.708 2.137 0.970
F -1.556 0.128 0.509
N 0.605 0.334 1.374
C 0.063 -0.216 2.610
N 1.493 -0.573 0.766
O 0.825 -1.355 -0.225
H -0.748 -0.778 -3.083
H -0.239 -2.299 -2.341
H -1.474 -1.306 -1.553
H 1.430 -0.487 -1.988
H 0.976 1.554 -0.983
H -0.655 1.267 -1.576
H -1.531 2.394 0.546
H -0.599 0.524 3.052
H 0.892 -0.405 3.284
H -0.487 -1.140 2.434
H 2.177 -0.022 0.254

21
transition state, 22 kcal/mol above the reactant
C -0.560 -1.169 -2.201
C 0.552 -0.538 -1.399
C 0.232 0.898 -0.934
C -0.169 0.956 0.499
O -0.921 1.927 0.981
F -1.973 0.105 0.175
N 0.548 0.231 1.330
C 0.159 -0.016 2.709
N 1.423 -0.736 0.777
O 0.768 -1.403 -0.269
H -0.689 -0.626 -3.137
H -0.307 -2.202 -2.433
H -1.481 -1.127 -1.623
H 1.482 -0.519 -1.977
H 1.111 1.541 -1.037
H -0.572 1.331 -1.518
H -1.801 1.478 0.699
H -0.456 0.811 3.042
H 1.055 -0.095 3.315
H -0.404 -0.945 2.749
H 2.196 -0.221 0.357

21
product, -15 kcal/mol relative to the reactant
C -0.647 -1.449 -1.734
C 0.585 -0.696 -1.291
C 0.281 0.767 -0.923
C -0.154 0.860 0.514
O -1.199 1.377 0.900
F -2.682 2.062 -1.079
N 0.732 0.284 1.366
C 0.356 -0.046 2.730
N 1.712 -0.546 0.801
O 1.103 -1.408 -0.146
H -1.033 -1.027 -2.660
H -0.405 -2.497 -1.897
H -1.423 -1.385 -0.971
H 1.346 -0.715 -2.075
H 1.175 1.382 -1.046
H -0.497 1.173 -1.562
H -2.205 1.866 -0.288
H -0.314 0.726 3.091
H 1.255 -0.079 3.337
H -0.145 -1.012 2.764
H 2.352 0.047 0.275

Changing bonds at start, saddle and product (Å; atoms numbered as listed): C4–F6 1.41, 2.02, 3.22; O5–H17 0.96, 1.03, 1.63; F6–H17 2.27, 1.48, 0.95